Calculated reaction energies (gas phase, electronic energies; products apart; closed-shell steps only; machine-learned potential, ±1.4 kJ/mol)

reactant: C#C[C@@H](O)[C@H:1]1[CH2:2][C@H:3]1C
product: C#CC(O)[CH:1]=[C:3](C)[CH3:2]
bonds: broken C1-C2, C3-H4; formed C2-H4
reaction energy: -33 kJ/mol

reactant: C#[C:1][C@H:2]([C@H]1C[C@H]1C)[OH:3]
product: C#[CH:1].C[C@@H]1C[C@@H]1[CH:2]=[O:3]
bonds: broken C1-C2, O3-H4; formed C1-H4
reaction energy: +49 kJ/mol